Isomers, calculated energies in kcal/mol (gas phase, no zero-point energy; best shapes found; ±0.6 kcal/mol)

| isomer | energy |
|---|---|
| OC1=CC(Cl)=NC1 | 0.0 |
| OC1=CN=C(Cl)C1 | 5.2 |
| OC1C=CC(Cl)=N1 | 5.3 |
| OC1C=CN=C1Cl | 12.2 |
| OC1C=NC(Cl)=C1 | 14.3 |

| isomer | energy |
|---|---|
| CC(=O)C(Cl)(C=N)COC=O | 0.0 |
| C[C@]1(OC=O)O[C@H](Cl)[C@@H]1C=N | 12.0 |
| C[C@]1(OC=O)OC[C@@]1(Cl)C=N | 14.8 |
| C=C(OC=O)C(Cl)(C=N)CO | 15.4 |

| isomer | energy |
|---|---|
| C#CS/C=C(/N=N)SC | 0.0 |
| C#CSC1NN=C1SC | 2.1 |
| CSC1=CNN1C=C=S | 5.9 |
| C#CSC1=[NH+][N-]C1SC | 30.2 |

| isomer | energy |
|---|---|
| C[C@]12CSCP1[C@H]2O | 0.0 |
| CC12CSCP1CO2 | 3.9 |
| C=C1CSCP1CO | 4.1 |
| C=C1CSCP1(=C)O | 5.2 |
| C=C(C)P(C=S)CO | 19.3 |